Easiest reactions found, calculated (electronic energies, gas phase; ±1.8 kJ/mol)

From NC1=N[C]SC1
→ C=C(N)N=C=S: Ea = 71 kJ/mol, reaction energy -131 kJ/mol
→ [C-]#[N+]C1(N)CS1: Ea = 94 kJ/mol, reaction energy -13 kJ/mol
→ N=C1CS[C]N1: Ea = 163 kJ/mol, reaction energy -53 kJ/mol